Isomers by computed energy, kcal/mol (gas phase, no zero-point energy; best shapes found; from a machine-learned potential, ±0.6 kcal/mol)

isomer,energy
CCC(=O)CC(O)CC,0.0
CC[C@H]1CO[C@@H](CC)O1,10.9
C=C(CC)OC(O)CC,17.1

isomer,energy
CC1C(=O)N(C#N)C1=O,0.0
N#CN/C(O)=C/C=C=O,27.1
N#CNC(=O)C1CC1=O,28.4
N#C/N=C(/O)C1CC1=O,31.9